Calculated reaction path (electronic energies, gas phase; ±0.6 kcal/mol)

C=C(C)C(C)PF → C/C=C(/C)CPF ([1,3] shift of a group)

Reactant (Å):
C 1.658 -0.694 0.541
C 0.503 -0.029 0.637
C 0.025 0.533 1.943
C -0.410 0.190 -0.544
C 0.295 0.204 -1.901
P -1.650 -1.175 -0.650
F -2.572 -0.866 0.630
H 2.276 -0.850 1.414
H 2.016 -1.099 -0.395
H 0.708 0.281 2.751
H -0.053 1.621 1.882
H -0.968 0.157 2.193
H -0.948 1.130 -0.402
H -0.384 0.522 -2.690
H 0.680 -0.781 -2.169
H 1.140 0.891 -1.874
H -2.467 -0.518 -1.606

Transition state (Å), 41.0 kcal/mol above it:
C 1.050 -0.923 0.608
C 0.240 0.197 0.446
C -0.289 0.943 1.638
C -0.292 0.435 -0.881
C 0.574 0.276 -2.107
P -1.031 -1.298 -0.242
F -1.179 -2.185 1.166
H 1.248 -1.307 1.596
H 1.630 -1.321 -0.210
H -0.382 0.287 2.501
H 0.411 1.743 1.887
H -1.256 1.391 1.425
H -1.015 1.241 -0.926
H -0.030 0.389 -3.006
H 1.032 -0.711 -2.154
H 1.371 1.021 -2.131
H -2.231 -0.659 0.155

Product (Å), at -2.7 kcal/mol:
C 0.555 -0.967 0.572
C 0.087 0.440 0.306
C -0.390 1.199 1.509
C 0.042 0.975 -0.922
C 0.510 0.343 -2.194
P -0.854 -2.039 0.080
F -0.566 -3.361 0.950
H 0.787 -1.111 1.627
H 1.430 -1.236 -0.017
H -1.136 0.628 2.066
H 0.440 1.388 2.193
H -0.830 2.154 1.229
H -0.346 1.985 -1.007
H -0.286 0.342 -2.939
H 0.831 -0.687 -2.057
H 1.343 0.907 -2.616
H -1.766 -1.437 0.981

Bond lengths, start to saddle to product (Å; atoms in order): C4–P6 1.85, 1.99, 3.30; C1–P6 3.55, 2.28, 1.84


CS(=O)(=O)/C=C/[N+](=O)[O-].[Cl-] → C#CS(C)(=O)=O.O=NO.[Cl-]

Reactant (Å):
C 0.183 0.367 -0.358
C 0.586 -0.254 -1.457
N 1.856 0.066 -2.091
O 2.210 -0.704 -2.983
O 2.479 1.046 -1.724
S -1.420 -0.069 0.245
C -1.107 -0.478 1.919
O -1.871 -1.240 -0.463
O -2.224 1.119 0.192
H 0.739 1.103 0.232
H 0.053 -1.043 -1.962
H -0.583 -1.429 1.945
H -0.483 0.315 2.351
H -2.086 -0.552 2.390
Cl 1.479 1.599 2.381

Transition state (Å), 47.0 kcal/mol above it:
C -0.400 -0.165 -0.596
C 0.070 -0.137 -1.745
N 1.995 0.289 -1.903
O 2.478 0.157 -3.021
O 2.715 0.632 -0.944
S -1.778 -0.433 0.319
C -1.179 -0.468 1.979
O -2.317 -1.743 0.059
O -2.653 0.706 0.212
H 2.109 1.090 0.482
H 0.044 -0.239 -2.813
H -0.488 -1.301 2.071
H -0.669 0.468 2.184
H -2.043 -0.606 2.624
Cl 1.930 1.597 1.710

Product (Å), at +17.6 kcal/mol:
C -1.391 -0.230 -0.661
C -0.369 -0.052 -1.282
N 2.816 0.264 -2.295
O 3.415 0.116 -3.322
O 3.626 0.489 -1.254
S -2.478 -0.376 0.646
C -1.362 -0.245 1.997
O -3.050 -1.690 0.627
O -3.353 0.759 0.646
H 2.999 0.596 -0.448
H 0.535 0.100 -1.830
H -0.694 -1.101 1.977
H -0.775 0.663 1.884
H -1.976 -0.234 2.895
Cl 1.869 0.788 1.038

Bond lengths, start to saddle to product (Å; atoms in order): C1–H10 1.10, 3.00, 4.47; C2–N3 1.46, 1.98, 3.36; O5–H10 2.62, 1.62, 1.03


COC(C)(CO)OP → COC1(C)COPO1.[H][H] (loss of hydrogen)

Reactant (Å):
C -0.983 1.852 0.047
O 0.187 1.052 -0.020
C -0.021 -0.317 -0.248
C -0.836 -0.598 -1.494
C 1.383 -0.904 -0.391
O 2.307 -0.390 0.538
O -0.769 -0.899 0.817
P -0.369 -0.871 2.415
H -1.725 1.409 0.712
H -0.672 2.814 0.444
H -1.420 1.996 -0.941
H -1.876 -0.321 -1.337
H -0.801 -1.662 -1.716
H -0.431 -0.044 -2.338
H 1.325 -1.981 -0.240
H 1.715 -0.716 -1.416
H 2.147 0.558 0.580
H 0.180 0.431 2.525
H 0.915 -1.466 2.395

Transition state (Å), 55.6 kcal/mol above it:
C -1.443 1.682 -0.070
O -0.150 1.142 -0.286
C -0.102 -0.268 -0.380
C -0.850 -0.793 -1.585
C 1.408 -0.592 -0.417
O 1.746 -1.037 0.898
O -0.602 -0.881 0.773
P 0.406 -0.740 2.150
H -1.951 1.170 0.747
H -1.295 2.726 0.193
H -2.055 1.627 -0.971
H -1.910 -0.567 -1.499
H -0.737 -1.872 -1.641
H -0.460 -0.338 -2.494
H 1.628 -1.407 -1.101
H 1.977 0.298 -0.672
H 2.283 -0.506 1.715
H 0.381 0.671 2.149
H 1.983 -0.373 2.826

Product (Å), at -1.4 kcal/mol:
C -1.727 1.638 -0.532
O -0.394 1.155 -0.483
C -0.265 -0.233 -0.405
C -0.994 -0.977 -1.502
C 1.258 -0.506 -0.377
O 1.546 -1.271 0.793
O -0.778 -0.719 0.843
P 0.435 -0.899 1.933
H -2.343 1.165 0.233
H -1.668 2.704 -0.339
H -2.173 1.477 -1.515
H -2.071 -0.874 -1.389
H -0.746 -2.034 -1.442
H -0.694 -0.592 -2.476
H 1.581 -1.079 -1.242
H 1.780 0.451 -0.335
H 3.431 -0.190 2.950
H 0.768 0.486 2.075
H 3.308 0.240 3.543

Bond lengths, start to saddle to product (Å; atoms in order): O6–H17 0.96, 1.11, 3.06; P8–H19 1.42, 1.75, 3.48; O6–P8 3.30, 1.86, 1.63; H17–H19 2.98, 1.16, 0.74